Easiest reactions found, calculated (electronic energies, gas phase; relative to separate molecules; products apart, ions in contact; closed-shell steps only)

product, barrier, reaction energy (kcal/mol)

C=N/C(=C/C)C(=C)CC
C=C(CC)C1=NCC1C	36 ± 1	-2 ± 1
C#N.CC=C=C(C)CC	56 ± 1	15 ± 1

---

C=C1O[C@H](CS)C[C@]1(N)O
C=C1OC(CS)CC1=O.N	42 ± 1	9 ± 1
CC(=O)C(N)(O)C/C=C/S	56 ± 1	-3 ± 1
C=C1OC(CS)CC1=N.O	58 ± 1	13 ± 1
CC(=O)C(N)(O)C/C=C\S	59 ± 1	-1 ± 1
C=C(O)C(N)(O)C/C=C/S	67 ± 1	9 ± 1
C[C@@]12N[C@]1(O)C[C@@H](CS)O2	67 ± 1	12 ± 1
C=C(OC(C)CS)C(N)=O	73 ± 1	-7 ± 1
C=C1OCCC1(N)O.C=S	89 ± 1	31 ± 1

---

C=C(C)N(C(C)=O)C(C)(C)O
C=C(C)NC(C)=O.CC(C)=O	55 ± 1	7 ± 1
C=C([O-])[N+](=C(C)C)C(C)(C)O	63 ± 1	36 ± 1
C.C=C(C)N(C(C)=O)C(C)=O	85 ± 1	3 ± 1

---

C=C(S)C(C)(CC)C(C)C
CCC(C)(C(C)=S)C(C)C	55 ± 1	-3 ± 1
CC[C@](C)(C(C)C)[C@@H]1CS1	61 ± 2	0 ± 1
CC[C@]1(C(C)C)C[C@]1(C)S	77 ± 2	7 ± 1
C=C(CC)C(C)C.C=CS	104 ± 1	24 ± 1

---

COC(C)(C)CC(C)SC
C=C(C)CC(C)SC.CO	66 ± 1	16 ± 1
C=O.CSC(C)CC(C)C	87 ± 2	11 ± 1

---

CO[C@H](/C(=C\Cl)OO)[C@@H](C)O
CC=O.CO/C=C(/CCl)OO	50 ± 1	19 ± 1
C=O.CC(O)/C=C(/CCl)OO	54 ± 1	12 ± 1
C=CO.CO/C=C(/CCl)OO	68 ± 1	28 ± 1
C=CC(OC)/C(=C\Cl)OO.O	79 ± 1	20 ± 1

---

CC#CC/C(=N\[SiH2]N)OC
COC1=N[SiH](N)C(C)=CC1	45 ± 1	-42 ± 1
C/C=C1/CC(OC)=N[SiH]1N	46 ± 1	-37 ± 1
CC#CC=C=N[SiH2]N.CO	72 ± 1	32 ± 1
COC1=N[SiH2]NC(C)=CC1	88 ± 1	-28 ± 1

---

CCN(CC=S)P(C)CC
C=C[S-].CC[N+]#P(C)CC	58 ± 2	52 ± 2
CC[NH+](C[C-]=S)P(C)CC	62 ± 1	59 ± 1

---

N=CC12CC1=N2
[C-]#[N+]C(=C)C=N	0 ± 1	-50 ± 1
C=C=N[C]C=N	38 ± 1	-2 ± 1
N=C=C1CC=N1	43 ± 1	-30 ± 1
N=CC1=CC=N1	56 ± 1	-11 ± 1

---

NCOC#CO.NO[C]C1=CC1
NCO/C([C]O)=C(\ON)C1=CC1	-2 ± 1	-58 ± 1

---

CSC(C)(Cl)P(O)C=C=CCl
C=C(SC)P(O)C=C=CCl.Cl	30 ± 1	19 ± 1
C=C(Cl)SC.O/P=C/C=C/Cl	48 ± 1	12 ± 1
C=C(Cl)SC.OPC=C=CCl	65 ± 1	34 ± 1
C=C=CCl.C[S+]1P([O-])C1(C)Cl	65 ± 1	21 ± 1
CSP(O)C(C)(Cl)C=C=CCl	66 ± 1	-12 ± 1

---

FCCS.NC(=S)OC=S
NC(S)(OC=S)SCCF	38 ± 1	2 ± 1